Isomers, calculated energies in eV (electronic energies, gas phase; best shapes found; machine-learned potential)

C[C@@H]1BCC[C@@H]1C < CB/C(=C/C)CC < C/C=C(/C)BCC < C/C=C/CBCC
0.00, 0.33 ± 0.02, 0.52 ± 0.02, 0.57 ± 0.02

CC/C=C(\C#N)C(C)C < CC(C)C1=CC(C)C1=N < C/C=C/C(=C=N)C(C)C < CC1C=C(C(C)C)[C]N1 < C/C=C/C1(C(C)C)C=N1
0.00, 1.02 ± 0.03, 1.21 ± 0.03, 1.56 ± 0.03, 1.92 ± 0.03

C=C(C=O)/C(F)=C\N=C\C < C=C/N=C/C(F)C(=C)C=O < C=CN1C=C(F)C(=C)CO1 < FC1=C2CC[C@@H]3[C@H]1N3OC2
0.00, 0.23 ± 0.03, 1.68 ± 0.03, 3.27 ± 0.03

CC(=O)C(C)C=C=O < C/C(O)=C(\C)C=C=O < C/C(O)=C(/C)C=C=O < CC(=O)C1(C)CC1=O < CC(=O)C1(C)C=C1O < C=C(O)C1(C)C=C1O
0.00, 0.34 ± 0.02, 0.37 ± 0.02, 0.73 ± 0.01, 1.63 ± 0.01, 2.13 ± 0.01